Loss of nitrogen, calculated (electronic energies, gas phase; products apart; from a machine-learned potential, ±0.6 kcal/mol)

reaction energy in kcal/mol
C=C1CC1(N=N)C(C)=S | CC(=S)C1=C(C)C1.N#N | -45.8
C=C1CC1(N=N)C(C)=S | C=C=C(C)C(C)=S.N#N | -64.5
C=C1CC1(N=N)C(C)=S | C=C1C/C1=C(\C)S.N#N | -44.4
C=CCN=N | C=CC.N#N | -55.8
CN=C=NC(O)/N=N\C#N | C/N=C(C#N)/N=C/O.N#N | -73.3